CC(=O)CCBr with 13 partners: lowest calculated barriers found (gas phase, no zero-point energy; relative to separate molecules; machine-learned potential, ±0.6 kcal/mol)

| partner | products | barrier (kcal/mol) | reaction energy (kcal/mol) |
|---|---|---|---|
| dimethylborane | CB(C)OC(C)CCBr | 4.8 | -51.7 |
| nitrone | CN1COC(C)(CCBr)O1 | 9.7 | -16.6 |
| methylenetrimethylphosphorane | C=C(CCBr)OP(C)(C)(C)C | 9.7 | -15.1 |
| formic acid | CC(O)(CCBr)OC=O | 10.8 | -7.4 |
| formonitrile oxide | CC1(CCBr)OC=NO1 | 16.0 | -35.2 |
| vinyl alcohol | CC(O)(CC=O)CCBr | 19.0 | -20.0 |
| ozone | CC1(CCBr)OOOO1 | 20.2 | +8.5 |
| phenol | C[C@@](O)(CCBr)[C@H]1C=CC=CC1=O | 24.9 | +5.3 |
| hydrogen fluoride | CC(O)(F)CCBr | 34.0 | -9.8 |
| water | CC(O)(O)CCBr | 35.1 | -8.7 |
| 2-methoxybutadiene | C=C(OC)C(C)O/C(C)=C\CBr | 38.3 | -4.7 |
| hydrogen cyanide | C/C(=C/CBr)OC=N | 38.7 | +2.1 |
| isoprene | C=C=C(C)CC(C)(O)CCBr | 44.8 | +3.0 |